Lowest calculated barriers found (gas phase, no zero-point energy; products apart; from a machine-learned potential, ±0.6 kcal/mol)

Start: CC1OCCC(O)=C1N

| product | reaction energy (kcal/mol) | barrier (kcal/mol) | kind |
|---|---|---|---|
| C=C(O)/C(N)=C\C.C=O | 34.9 | 53.9 | retro-[4+2] cycloaddition |
| CC1=C([NH3+])[C-](O)CCO1 | 73.4 | 84.0 | [1,3] hydrogen shift |
| CCOC(C)C(N)=C=O | 22.7 | 94.2 |  |